[4+2] cycloaddition, calculated barrier (electronic energies, gas phase; relative to separate molecules; ±0.9 kcal/mol)

(barrier; kcal/mol)
CC(=S)C1=CC1.[SiH3]C1C=CC1 → CC1=C2C[C@H]2[C@@H]2[C@@H]([SiH3])C[C@@H]2S1: 10.4
OCC1CC=N1.S=CC#CCl → OC[C@H]1C[C@H]2SC=C=C(Cl)N12: 10.8
CCCC#CBr.O=NC1=C(F)SN1 → CCCC1=C(Br)C2(F)SNC2=NO1: 15.9
C/C(O)=N\CN.C=C(F)C1=NC1 → CC1(O)N(CN)CC(F)=C2CN21: 25.5
CC1N=CN=N1.Nc1conn1 → C[C@H]1N2N=CN1[C@@]1(N)N=NO[C@@H]21: 30.6
C=C1CCN1O.N#C/N=C(/Cl)Br → ON1CC[C@]12CN=C=N[C@@]2(Cl)Br: 38.4